Calculated reaction energies (gas phase, no zero-point energy; relative to separate molecules; ±1 kcal/mol)

Start: COC(P)OC.O=C=C(F)CN1OS1
- COC(OC)PC(F)(C=O)CN1OS1: ΔE -37 kcal/mol